Isomers, calculated energies in kcal/mol (gas phase, electronic energies; best shapes found; ±0.6 kcal/mol)

CC(N)(C=C=O)N=O < CC1(N)C(=C=O)N1O < CC(N)(C#CO)N=O < CC(N)(C#C[O-])[NH+]=O < CC([NH3+])(C#C[O-])N=O < CC1(N=O)[C-]=C(O)[NH2+]1
0.0, 21.2, 32.1, 33.3, 38.3, 72.4

O=C=C1CC=COC1 < C=C1CC(C=O)C1=O < O=CC12COC=C1C2
0.0, 0.9, 40.5